[1,3] shift of a group, calculated reaction energy and barrier (gas phase, electronic energies; closed-shell steps only)

reaction energy, barrier in eV
- C/N=N/OOC → CON(C)N=O: -0.91 ± 0.02, 0.76 ± 0.09
- CC(Cl)(/N=C/O)ON → C/C(=N/C(O)Cl)ON: 0.21 ± 0.02, 0.96 ± 0.02
- COCC#COCNSC → COCC(=C=O)CNSC: -1.43 ± 0.03, 1.63 ± 0.03
- CC=C=CC1(N)CC1 → C/C=C1/C=C(N)CC1: -1.90 ± 0.02, 1.90 ± 0.02
- COCOC(C)=N → COCNC(C)=O: -0.68 ± 0.02, 2.09 ± 0.02
- CC(C)OC(N=S)ON → CC(C)OS/N=C\ON: -0.74 ± 0.09, 2.20 ± 0.09
- N=C(CC(F)(F)F)OC[SiH3] → O=C(CC(F)(F)F)NC[SiH3]: -0.82 ± 0.03, 2.23 ± 0.03
- CCOC(C)=N → CCNC(C)=O: -0.66 ± 0.02, 2.47 ± 0.02
- CC(CF)OC#CC#N → CC(CF)C(=C=O)C#N: -1.57 ± 0.03, 2.49 ± 0.03
- N=C(CC(F)(F)F)OCOC(F)(F)F → O=C(CC(F)(F)F)NCOC(F)(F)F: -0.77 ± 0.04, 2.51 ± 0.04
- CC(=N)OCBr → CC(=O)NCBr: -0.76 ± 0.02, 2.62 ± 0.02
- COC(=N)CB(O)O → CNC(=O)CB(O)O: -0.80 ± 0.02, 2.67 ± 0.02
- S=C=C1CCCC1 → C1#CSCCCC1: 1.27 ± 0.02, 3.20 ± 0.02
- COCCC(=N)OCCl → COCCC(=O)NCCl: -0.90 ± 0.03, 3.38 ± 0.03
- COC(=N)CC(F)F → CNC(=O)CC(F)F: -0.75 ± 0.02, 3.44 ± 0.02